Hydrogen shift, calculated (gas phase, no zero-point energy; closed-shell steps only; machine-learned potential)

(barrier, reaction energy; kcal/mol)
Nc1ccc(CC(=O)C[SiH3])cc1 → N=C1C=CC(CC(=O)C[SiH3])=CC1: 82.5 ± 0.8, 28.2 ± 0.8
O=C=C=C1OC(Cl)CC1=O → O=C=C=C1[OH+]C(Cl)C=C1[O-]: 84.0 ± 0.7, 60.4 ± 0.8
CC1=NN(C)C=CC1 → CC1=CC=C[NH+](C)[N-]1: 41.0 ± 0.6, 28.8 ± 0.6
O=C(CB(O)O)Cc1ccc(F)cc1 → O=C(/C=C1/C=CC(F)=CC1)CB(O)O: 102.2 ± 1.0, 32.5 ± 1.0
C#CC[C@]12O[C@@]1(C)[C@@H]2O → C#CC[C@]12[OH+][C@@]1(C)[C-]2O: 68.2 ± 0.5, 67.6 ± 0.5
O=C(Cc1ccncc1)Cc1ccncc1 → O=C(/C=C1/C=CN=CC1)Cc1ccncc1: 90.8 ± 1.1, 24.0 ± 1.1